Loss of ammonia, calculated reaction energy (gas phase, electronic energies; products apart, ions in contact; closed-shell steps only)

reaction energy in kJ/mol
CC(C)(N)SC(C)(P)C=S | C=C(C)SC(C)(P)C=S.N | +62 ± 3
NC(=O)CP | N.O=C=CP | +140 ± 1
CC[C@]1(N)N=C[C@H]1C(C)(C)C | C/C=C1\N=CC1C(C)(C)C.N | +74 ± 3
N#CC(N)(N)CCl | N.N#CC(=N)CCl | +65 ± 2
CC(C#CSN)CN | CC(=C=C=S)CN.N | +21 ± 2
C/N=C(\N)[O-] | C=N[C-]=O.N | +144 ± 1
CCC(=O)C(C)(N)C#N | C=C(C#N)C(=O)CC.N | +62 ± 3
C=CC(C)(N)CCS | C=C/C(C)=C/CS.N | +44 ± 2
CN/C(C)=C(/C)ON | C/N=C(\C)C(C)=O.N | -179 ± 2
C=CC(=C=O)/C=N/N | C=CC(=C=O)C#N.N | -74 ± 2
N/C(=N\F)C(N)(N)O | N.N=C(O)/C(N)=N/F | +42 ± 2
CPN | C=P.N | +126 ± 1
NC(=O)PCC1CC1 | N.O=C=PCC1CC1 | +99 ± 2
NCCCCOC(=O)Br | C=CCCOC(=O)Br.N | +64 ± 3